Addition: 5 computed examples (electronic energies, gas phase; relative to the pair in contact; closed-shell steps only)

barrier, reaction energy in kcal/mol
C=[N+]([O-])[O-].O=C1C=C(Oc2ccccc2)C(=O)O1 → C=[N+]([O-])OC1(Oc2ccccc2)C=C([O-])OC1=O: 6.6 ± 1.3, 5.8 ± 1.3
CC(=O)C=O.[Br-] → C=C([O-])C(O)Br: 45.0 ± 0.5, 26.7 ± 0.5
CC(=O)C=O.[Br-] → CC(O)(Br)[C-]=O: 62.5 ± 0.5, 54.9 ± 0.6
C=[N+]([O-])[O-].c1ccccc1 → [CH]N([O-])OC1C=CC=CC1: 78.3 ± 0.7, 60.7 ± 0.7
CC(=O)C=O.[Br-] → C/C([O-])=C(\O)Br: 86.7 ± 0.6, 45.4 ± 0.5